Isomers, calculated energies in kcal/mol (electronic energies, gas phase; best shapes found)

N#CC1N=CCCS1 < N=C1[C@@H]2C=N[C@H]1SC2 < CC(C=S)/N=C/C#N < N#C/C=N\CCC=S < N#C/C=N/CCC=S < C1=NC2(C=N2)SCC1 < C1=NC2CCSC1=N2 < N=C=C/N=C\CC=S
0.0, 5.9 ± 0.6, 17.5 ± 0.6, 18.5 ± 0.6, 19.0 ± 0.6, 35.1 ± 0.6, 37.8 ± 0.6, 41.8 ± 0.6

BrCN1CCC[C@@H]2NCC[C@H]21 < NCCC1=CCCCN1CBr < C=CC(CCN)N(C=C)CBr
0.0, 6.2 ± 0.8, 32.0 ± 0.8

COC(=O)CC(=O)O < COC(C=O)C(=O)O < CO[C@@H]1O[C@H]1C(=O)O < COC1OC1=C(O)O
0.0, 29.9 ± 0.3, 43.5 ± 0.3, 82.7 ± 0.3

CN1CCCC(F)C1 < C[C@@H]1C[C@@H](F)CN1C < C[C@@H]1C[C@H](F)CN1C < C=CCC(F)CNC < CN[C@@H]1[C@@H](C)C[C@@H]1F
0.0, 2.8 ± 0.6, 2.9 ± 0.6, 18.5 ± 0.6, 19.9 ± 0.6

O=C(Cc1ccccc1)C(F)(F)F < FC(F)(F)[C@@H]1O[C@H]1c1ccccc1 < O=C(/C=C1/C=CC=CC1)C(F)(F)F
0.0, 17.5 ± 0.9, 23.7 ± 0.9

C=C=CC(=O)NC(C)=O < C#CC(O)/C=N/C(C)=O < C#C[C@@H]1O[C@H]1NC(C)=O < C#C[C@@H]1O[C@H]1/N=C(\C)O < C#CC(=C\[O-])/[NH+]=C(/C)O
0.0, 33.1 ± 0.6, 37.5 ± 0.6, 47.6 ± 0.6, 50.6 ± 0.6